Loss of hydrogen fluoride: 20 computed examples (electronic energies, gas phase; products apart; closed-shell steps only; ±0.6 kcal/mol)

(barrier, reaction energy; kcal/mol)
- CC[C@@H](O)[C@](N)(F)[C@@H]1N[C@H]1N → CC[C@@H](O)/C(N)=C1/N[C@H]1N.F: 84.5, 27.0
- OCCOCC(F)=S → F.OCCOC=C=S: 70.7, 25.1
- C[SiH2]C(C)(F)CC=O → C=C(CC=O)[SiH2]C.F: 54.9, 11.2
- CC(N)(F)SC(F)=C=O → C=C(N)SC(F)=C=O.F: 48.0, 18.6
- BCC(C)NF → BCC(C)=N.F: 51.1, -37.0
- BCC(C)NF → BC/C=N/C.F: 56.9, -28.0
- CC=C=C(C)C(C)(F)CN → C=C(CN)C(C)=C=CC.F: 59.5, 13.7
- CC=C=C(C)C(C)(F)CN → CC=C=C(C)/C(C)=C/N.F: 57.1, 8.3
- CC(N)(F)SC(F)=C=O → CC(=N)SC(F)=C=O.F: 42.4, 12.3
- C=COCC(F)CC → C=CO/C=C/CC.F: 64.0, 14.3
- CC[C@@H](O)[C@](N)(F)[C@@H]1N[C@H]1N → CC[C@@H](O)C(=N)[C@@H]1N[C@H]1N.F: 44.2, 14.8
- CC(=N)[C@@H](F)C[C@@H](N)F → CC(=N)/C=C/C(N)F.F: 60.9, 12.2
- CCC1=C=CCOC1(N)F → CCC1=C=CCOC1=N.F: 36.8, 10.5
- C=C(O)/C(=C/N)OC(O)(O)F → C=C(O)/C(=C/N)OC(=O)O.F: 25.7, -2.9
- FC[C@@H]1CN[C@@H]1CS → C=C1CNC1CS.F: 62.7, 13.6
- C[C@@H](ON)[C@@](C)(O)F → C/C(O)=C(/C)ON.F: 60.5, 24.1
- CC[C@@H](C)[C@](C)(F)CC → CC/C(C)=C(/C)CC.F: 58.4, 16.6
- C[C@@](F)(CN)[C@H](N)O → C=C(CN)C(N)O.F: 53.1, 19.9
- CNC(F)(F)C(C)N → CN/C(F)=C(/C)N.F: 51.6, 24.4
- CC1(F)CCC1=C=C=O → CC1=CCC1=C=C=O.F: 64.0, 13.7